Calculated relative energies of isomers, eV (gas phase, electronic energies; best shapes found)

| isomer | energy |
|---|---|
| CC1C(=O)OC1(C)C | 0.00 |
| CC(=O)/C(C)=C(\C)O | 0.43 ± 0.01 |
| CC(=C=O)C(C)(C)O | 0.85 ± 0.01 |
| CC1=C(O)OC1(C)C | 1.35 ± 0.01 |

---

| isomer | energy |
|---|---|
| CCC(=O)C(Cl)OC | 0.00 |
| CCC(Cl)(C=O)OC | 0.16 ± 0.02 |
| C/C=C(\Cl)C(O)OC | 0.37 ± 0.02 |
| CC[C@](O)(Cl)[C@H]1CO1 | 0.55 ± 0.02 |
| CC[C@@]1(Cl)O[C@H]1OC | 0.84 ± 0.02 |

---

| isomer | energy |
|---|---|
| CCC1(O)COC=NN1 | 0.00 |
| CCC(=O)CO/C=N\N | 0.59 ± 0.03 |
| CCC(=O)COCN=N | 1.06 ± 0.03 |

---

| isomer | energy |
|---|---|
| C#CC1=C=C(N)C(C)CC1 | 0.00 |
| C#CC(=C=CN)C/C=C\C | 0.17 ± 0.03 |
| C#CC(=C=C=N)CCCC | 0.24 ± 0.03 |
| C=C1C2=C=C(N)[C@@H](C)C[C@@H]12 | 1.00 ± 0.03 |